Lowest calculated barriers found (gas phase, no zero-point energy; relative to separate molecules; ±0.9 kcal/mol)

# C=C=Cc1ccc(N)cc1.C=CO

| product | barrier (kcal/mol) | reaction energy (kcal/mol) | kind |
|---|---|---|---|
| C=C1C=C2C=CC(N)=C[C@@H]2[C@@H](O)C1 | 25.0 | -30.2 | [4+2] cycloaddition |
| Nc1ccc(/C=C\CCC=O)cc1 | 29.3 | -40.6 | addition |
| C=C=CC1=CCC(N)(CC=O)C=C1 | 40.5 | 4.7 | addition |
| C=C=CC1=CC(CCO)C(=N)C=C1 | 51.3 | 5.5 | addition |